Lowest calculated barriers found (gas phase, electronic energies; products apart; closed-shell steps only)

From CS(=O)C[SiH2]O

| product | barrier (kcal/mol) | reaction energy (kcal/mol) |
|---|---|---|
| [CH2-][S+](C)O[SiH2]O | 17.9 ± 0.4 | 4.2 ± 0.5 |
| C[S+](O)[CH-][SiH2]O | 48.9 ± 0.4 | 23.4 ± 0.4 |
| CSO[SiH2]CO | 51.0 ± 0.4 | 18.0 ± 0.4 |
| [CH2-][S+](O)C[SiH2]O | 51.0 ± 0.4 | 28.8 ± 0.4 |
| CO[SiH2]CSO | 78.1 ± 0.5 | 13.5 ± 0.4 |

From C=C(C)C[SiH3]

| product | barrier (kcal/mol) | reaction energy (kcal/mol) |
|---|---|---|
| CC1(C)C[SiH2]1 | 55.0 ± 0.4 | 10.9 ± 0.3 |
| CC1C[SiH2]C1 | 67.3 ± 2.0 | -3.8 ± 0.3 |
| CC(C)=C[SiH3] | 77.6 ± 0.4 | -0.9 ± 0.3 |
| C=C(C)C=[SiH2].[H][H] | 89.4 ± 0.4 | 50.6 ± 0.3 |
| C.C#CC[SiH3] | 118.5 ± 0.3 | 33.5 ± 0.4 |

From CC(=O)OC[SiH2]P(C)C

| product | barrier (kcal/mol) | reaction energy (kcal/mol) |
|---|---|---|
| C[C@@H]1OC[Si@H](P(C)C)O1 | 50.6 ± 0.6 | -19.0 ± 0.6 |
| C=[SiH]P(C)C.CC(=O)O | 62.0 ± 0.6 | 27.0 ± 0.6 |
| C=C(O)OC[SiH2]P(C)C | 75.0 ± 0.6 | 29.1 ± 0.6 |
| C=C=O.CP(C)[SiH2]CO | 78.1 ± 0.6 | 41.5 ± 0.6 |
| CP(C)[SiH2][C@@H]1O[C@@]1(C)O | 81.7 ± 0.6 | 27.2 ± 0.6 |

From C=C[SiH2]CC(F)(F)F

| product | barrier (kcal/mol) | reaction energy (kcal/mol) |
|---|---|---|
| C=C(F)F.C=C[SiH2]F | 44.7 ± 0.6 | -1.1 ± 0.6 |
| C=C[SiH2]C=C(F)F.F | 69.8 ± 0.6 | 28.9 ± 0.6 |
| C=C(F)F.FCC=[SiH2] | 87.2 ± 0.6 | 69.3 ± 0.6 |
| C=C[SiH2]C(F)(F)CF | 100.9 ± 0.6 | 24.1 ± 0.6 |
| C=C=[SiH2].CC(F)(F)F | 107.5 ± 0.6 | 56.2 ± 0.6 |